Isomers by computed energy, kJ/mol (gas phase, no zero-point energy; best shapes found)

C=C(C)/N=C(/C)O < C=C(C)/N=C(\C)O < C=C(CC)/N=C/O < CC(O)N=C1CC1
0, 1 ± 2, 23 ± 2, 148 ± 2

CCSC(N)=O < CCOC(N)=S < CCSC(=N)O < NC1(O)CCS1
0, 48 ± 2, 68 ± 2, 105 ± 2

CN(N)CC(N)C=O < CN(N)[C@@H]1OC[C@H]1N < COC(C=N)N(C)N
0, 52 ± 2, 58 ± 2

NC1CCCO1 < NC1CCOC1 < CCOCC=N < COCCC=N
0, 31 ± 2, 79 ± 2, 84 ± 2

CCC(=N)[C@@]1(CCl)BO[C@H]1C < BOC(=C)/C(CCl)=C(\N)CC < CCC(=N)C1(CCl)[BH2-][O+]=C1C
0, 33 ± 3, 93 ± 3

C=N/C(O)=N\NCO[SiH3] < O=C1NNCON1C[SiH3] < OC1=NNCON1C[SiH3] < C=N/N=C(/O)N(O)C[SiH3] < O=C=NNCONC[SiH3]
0, 142 ± 3, 210 ± 3, 221 ± 3, 243 ± 3

N[C@@]1(C(=O)O)C[C@H]1F < NC1=C(O)OC(F)C1 < NC(=C=O)CC(O)F
0, 1 ± 2, 49 ± 2

C=CCN(C)C(=O)NC < C/N=C1\OC(C)CN1C < C/N=C/N(C)CC(C)=O < C/N=C(\C)N(C)CC=O
0, 9 ± 3, 46 ± 3, 70 ± 3

FC(=S)C#CC1CCC1=S < FC1=C=C=CCCC(=S)S1 < FC(=S)C1=C=C2CCC2S1
0, 13 ± 3, 78 ± 9

C=C(C)NCC(C)C(C)=O < CC1=C(C)OCC(C)NC1 < C=C(C)NCC(C)C(=C)O < C=C([CH2-])[NH2+]CC(C)C(C)=O
0, 45 ± 3, 53 ± 3, 231 ± 3